Loss of acetaldehyde, calculated (electronic energies, gas phase; products apart; closed-shell steps only; machine-learned potential)

(reaction energy, barrier; kJ/mol)
CB(C)O[C@H](C)[C@H](C)O → CC=O.CCOB(C)C: 74 ± 3, 403 ± 3
CC[C@](C)(O[C@H](C)O)[C@H](C)N → CC=O.CC[C@](C)(O)[C@H](C)N: 46 ± 3, 185 ± 3
CCOC(C)(/C=N\C)OC → CC=O.CN/C=C(/C)OC: 46 ± 3, 249 ± 3
C=CC(C)(C=C)C(C)=O → C=C=C(C)C=C.CC=O: 138 ± 2, 373 ± 2
CC[C@H](Cl)OC[C@@H](C)O → CC=O.CCC(Cl)OC: 73 ± 3, 445 ± 3
C=NC(CC)(CC)C(C)=O → C=N/C(=C/C)CC.CC=O: 102 ± 3, 320 ± 3
C[C@H](O)[C@@]1(C)C(=O)[C@H]1N → CC1=C(O)C1N.CC=O: 136 ± 3, 192 ± 3
C[C@H](O)[C@](C)(O)[C@@](C)(O)F → CC=O.C[C@@H](O)[C@@](C)(O)F: 65 ± 3, 404 ± 3
C=COC(C)C#CC → C=CC#CC.CC=O: 22 ± 1, 196 ± 2
CC=C=C(O)OCC → CC=O.CCC#CO: 73 ± 1, 235 ± 1